Calculated barriers (electronic energies, gas phase; relative to separate molecules; closed-shell steps only; from a machine-learned potential)

product, barrier (kJ/mol)

C=C(CC)O/C=C/C
C#CC.CCC(C)=O	260 ± 1
C=C=CC.CCC=O	266 ± 1
C/C=C1\CC(C)CO1	280 ± 8
C=C[C@H]1O[C@]1(C)CC	285 ± 1
C#CCC.C/C=C/O	343 ± 1
C/C=C/O.C=C=CC	359 ± 1


CC1=CN=C(C)C1O
CC1=C(O)C(C)N=C1	114 ± 2  ([1,5] hydrogen shift)
CC1=C(O)C(C)C=N1	128 ± 2  ([1,5] hydrogen shift)
CC1=CC(C)(O)N=C1	193 ± 2  ([1,5] shift of a group)
CC1=CC(C)(O)C=N1	240 ± 2  ([1,5] shift of a group)
C[C@H]1C=N[C@]2(C)O[C@H]12	280 ± 3


NC1=CCC=C1.S=C1CC=NP1
[NH2+]=C1C=CCC1.[S-]c1ccn[pH]1	55 ± 4  (hydrogen transfer between molecules)
NC1=CCCC1Sc1ccn[pH]1	72 ± 4  (addition)
NC1=CC=C[C@H]1[C@@H]1CC(=S)PN1	83 ± 4  (addition)
NC1=C[C@H]2C[C@@H]1N1PC(=S)C[C@H]21	88 ± 4  ([4+2] cycloaddition)
NC1=CC=C[C@H]1S[C@H]1CC=NP1	91 ± 4  (addition)
NC1(N2CCC(=S)P2)C=CC=C1	131 ± 4  (addition)
NC1=CCC(n2ccc(=S)[pH]2)C1	144 ± 4  (addition)


C=C/C(CSNC)=N\C
C=N/C(=C\C)CSNC	163 ± 3  ([1,5] hydrogen shift)
C=C/C(CS)=N\C.C=N	315 ± 3